Calculated reaction energies (gas phase, electronic energies; relative to separate molecules; products in contact)

Reactant: C=CONSC(=C)S
Product: C=C(S)S(=N)CC=O
Reaction energy: -20 ± 1 kcal/mol

Reactant: C=CONSC(=C)S
Product: S=C1CCCONS1
Reaction energy: -28 ± 1 kcal/mol

Reactant: C=CONSC(=C)S
Product: C=CONSC(C)=S
Reaction energy: -12 ± 1 kcal/mol

Reactant: O/C(F)=C(/O)P.O=C=C=NSS
Product: O=C(F)C(O)(P)C(O)=C=NSS
Reaction energy: -45 ± 1 kcal/mol

Reactant: O/C(F)=C(/O)P.O=C=C=NSS
Product: O=C(F)C(O)(P)C([O-])=C=[NH+]SS
Reaction energy: -36 ± 1 kcal/mol

Reactant: O/C(F)=C(/O)P.O=C=C=NSS
Product: [O-]C(=C=[NH+]SS)O/C(P)=C(/O)F
Reaction energy: -20 ± 1 kcal/mol

Reactant: O/C(F)=C(/O)P.O=C=C=NSS
Product: O=C=C/N=[S+]/S.[O-]/C(P)=C(/O)F
Reaction energy: +6 ± 2 kcal/mol

Reactant: C/C(S)=C\O.C1=C2CC2OO1
Product: CC(=S)[C@@H](O)[C@@]12COO[C@@H]1C2
Reaction energy: -64 ± 1 kcal/mol

Reactant: C=N[C@@H]1NOCO[C@@]1(C)N=O
Product: C=N/C=N\OCO/C(C)=N\O
Reaction energy: -12 ± 1 kcal/mol